Loss of water: 6 computed examples (gas phase, electronic energies; products apart; closed-shell steps only; machine-learned potential, ±0.6 kcal/mol)

reaction energy, barrier in kcal/mol
CO[C@](O)(S)S[C@H](Br)CO → COC(=S)SC(Br)CO.O: -0.5, 37.6
C[C@]1(N=O)CC[C@]1(O)S → CC1(N=O)CCC1=S.O: 11.2, 38.7
COCNC(N)O → COCNC=N.O: 6.2, 44.1
C[C@]1(O)NOC[C@@H]1N → CC1=NOCC1N.O: 2.3, 53.5
C/C(=C\O[SiH3])NCO → C=N/C(C)=C/O[SiH3].O: 12.6, 59.5
C[C@@]1(O)C[C@H](CCl)C1 → CC1=CC(CCl)C1.O: 18.1, 72.4